Calculated reaction energies (gas phase, no zero-point energy; reactants and products apart; ±0.6 kcal/mol)

# C=CCC#CC(N)NC
→ C=CCC=C=CN.C=N: reaction energy 18.1 kcal/mol
→ C=CC=C=[C-]C(N)[NH2+]C: reaction energy 41.0 kcal/mol  ([1,5] hydrogen shift)
→ C#CCC=C.C/N=C\N: reaction energy 11.4 kcal/mol
→ C=CCC#CC=N.CN: reaction energy 16.1 kcal/mol  (loss of methylamine)
→ C#C.C=C=CC(N)NC: reaction energy 37.8 kcal/mol  (loss of acetylene)
→ CNC(N)C1=CC=CC1: reaction energy -35.7 kcal/mol
→ C=CC/C=C1/NC1NC: reaction energy 6.3 kcal/mol

# C=COC(N)O.CBC
→ CB(C)CCOC(N)O: reaction energy -30.1 kcal/mol  (addition)
→ CB(C)[C@H](C)O[C@H](N)O: reaction energy -29.7 kcal/mol  (addition)
→ CBC[C@H](C)O[C@@H](N)O: reaction energy -23.2 kcal/mol
→ CB(C)/C=C\OC(N)O.[H][H]: reaction energy -1.6 kcal/mol

# N/N=C(/O)SC(=O)Cl
→ Cl.NN=C=O.O=C=S: reaction energy -1.6 kcal/mol
→ NNC(=O)SC(=O)Cl: reaction energy -12.1 kcal/mol  ([1,3] hydrogen shift)
→ NN=C=O.O=C(S)Cl: reaction energy 10.2 kcal/mol